Easiest reactions found, calculated (gas phase, no zero-point energy; products apart; closed-shell steps only; from a machine-learned potential, ±0.6 kcal/mol)

reaction, reaction energy, barrier (kcal/mol)
C=Cc1ccc(S)cc1>>SC1=CC2CC=C2C=C1,44,61
C=Cc1ccc(S)cc1>>C=CC1=CCC(=S)C=C1,23,63
CO[C@]1(CO)O[C@@H]1C>>COC(CO)C(C)=O,-18,51
CO[C@]1(CO)O[C@@H]1C>>CO[C@@]1([O-])C[OH+][C@H]1C,50,55
CO[C@]1(CO)O[C@@H]1C>>CO/C(=C/O)C(C)O,-7,55
CO[C@]1(CO)O[C@@H]1C>>CO/C(=C\O)C(C)O,-6,58
CO[C@]1(CO)O[C@@H]1C>>C=CC(O)(CO)OC,-10,58
CO[C@]1(CO)O[C@@H]1C>>CC1O/C1=C\O.CO,32,84
C=C(C)NC(Cl)/C(C)=C/C>>C=C(C)/N=C\C(C)=C\C.Cl,18,22
C=C(C)NC(Cl)/C(C)=C/C>>C=C/C(C)=C\NC(=C)C.Cl,16,38
C=C(C)NC(Cl)/C(C)=C/C>>CC(=N)CC(C)/C(C)=C\Cl,-4,42
C=C(C)NC(Cl)/C(C)=C/C>>C/C=C(\C)C(Cl)N=C(C)C,-1,67
C/N=C1/[C@H](C)CN[C@H]1C>>C=NC(C)/C(CC)=N\C,15,76
C/N=C1/[C@H](C)CN[C@H]1C>>CNC1=C(C)CNC1C,3,76